Computed reactions, easiest found (electronic energies, gas phase; relative to separate molecules)

{"reactant": "N#CC1(S)CO1.OC1CNCO1", "reactions_kcal_mol": [{"product": "N#C[C@](O)(S)CN1CO[C@H](O)C1", "barrier": 40.9, "reaction_energy": -31.4, "error": 0.9}, {"product": "N=C(N1CO[C@H](O)C1)[C@]1(S)CO1", "barrier": 46.0, "reaction_energy": -15.1, "error": 0.9, "type": "addition"}, {"product": "N=C(O[C@H]1CNCO1)[C@]1(S)CO1", "barrier": 51.8, "reaction_energy": -14.5, "error": 0.8, "type": "addition"}]}

---

{"reactant": "C=C/C(=C\\N)C(C)NC", "reactions_kcal_mol": [{"product": "C/C=C(\\C=N)C(C)NC", "barrier": 30.0, "reaction_energy": -0.9, "error": 0.7, "type": "[1,5] hydrogen shift"}, {"product": "C=C[C@]1(CN)C[C@H]1NC", "barrier": 78.7, "reaction_energy": 15.0, "error": 2.1}]}